Easiest reactions found, calculated (electronic energies, gas phase; closed-shell steps only; ±0.6 kcal/mol)

Reactant: N#CC1(N)C=CCCC1
Product: C=CC/C=C\C(N)=C=N
Barrier: 81.0 kcal/mol
Reaction energy: 48.7 kcal/mol

Reactant: N#CC1(N)C=CCCC1
Product: N#C[C@@]12CCCC[C@@H]1N2
Barrier: 83.4 kcal/mol
Reaction energy: 9.7 kcal/mol